Calculated relative energies of isomers, kcal/mol (electronic energies, gas phase; best shapes found; ±0.8 kcal/mol)

CC(=O)NC/C=C/CN[N+](=O)[O-]  0
CC(=O)NC/C=C/C/N=[N+](\[O-])O  8
CC(=O)NC/C=C/CO[N+](=N)[O-]  15